Computed reactions and their energies (gas phase, electronic energies; reactants and products apart; closed-shell steps only; ±0.6 kcal/mol)

**C=C/C(S)=C(/C)C(=S)OF**
* C=C[C@@]1(S)SC(=O)[C@@]1(C)F, reaction energy -88 kcal/mol
* CC1=C(S)C(F)COC1=S, reaction energy -93 kcal/mol
* CC1(/C(S)=C\CF)OC1=S, reaction energy -61 kcal/mol

**C=NC(C)(C#CC)CF**
* C#N.CC=C=C(C)CF, reaction energy 3 kcal/mol  (loss of hydrogen cyanide)
* C=C=C1N(C)C1(C)CF, reaction energy 25 kcal/mol
* C=NC(C)(F)CC#CC, reaction energy -9 kcal/mol
* C/C=C1/C=NC1(C)CF, reaction energy -12 kcal/mol

**BCC(C)(OC)[SiH2]C**
* BCOC(C)(C)[SiH2]C, reaction energy -1 kcal/mol
* B/C=C(/C)[SiH2]C.CO, reaction energy 8 kcal/mol  (loss of methanol)
* BCC(=C)[SiH2]C.CO, reaction energy 11 kcal/mol  (loss of methanol)
* C[OH+][BH2-]C/C(C)=[SiH]/C, reaction energy 10 kcal/mol

**CCC1(CN)CCOCC1**
* C=CC(CC)(CN)CCO, reaction energy 12 kcal/mol
* CCC(CC)(CN)CC=O, reaction energy 2 kcal/mol
* CCOCCC(C=N)CC, reaction energy 13 kcal/mol
* CC.NC=C1CCOCC1, reaction energy 16 kcal/mol  (loss of ethane)

**CSC1N=N1.O=C=C(O)C=O**
* CSC(=O)C(O)(C=O)N1C=N1, reaction energy -17 kcal/mol
* CSC1=NN1C(O)(C=O)C=O, reaction energy -11 kcal/mol  (addition)
* CSC1(C(=O)C(O)C=O)N=N1, reaction energy -30 kcal/mol  (addition)

**C=C(O)C(O)(P)CC**
* CCC(=O)C(C)(O)P, reaction energy -16 kcal/mol
* C=C(O)C(=P)CC.O, reaction energy 8 kcal/mol  (loss of water)
* C/C(O)=C(/O)P.C=C, reaction energy 23 kcal/mol  (loss of ethylene)
* CCC(O)(P)C(C)=O, reaction energy -15 kcal/mol  ([1,3] hydrogen shift)
* C=C(O)/C(P)=C\C.O, reaction energy 10 kcal/mol  (loss of water)
* C=C(O)C(=O)P.CC, reaction energy 6 kcal/mol  (loss of ethane)
* C=CO.CCC(=O)P, reaction energy 12 kcal/mol